Lowest calculated barriers found (gas phase, electronic energies; products apart; from a machine-learned potential, ±3 kJ/mol)

Start: CCC(=O)[C@@](C)(CC)[C@H](C)N
→ CC[C@@]1(O)N[C@@H](C)[C@]1(C)CC: ΔE = +49 kJ/mol, barrier 206 kJ/mol
→ C/C=C(\O)[C@@](C)(CC)[C@H](C)N: ΔE = +26 kJ/mol, barrier 311 kJ/mol  ([1,3] hydrogen shift)
→ CC.CC[C@]1(C)C(=O)N[C@H]1C: ΔE = +33 kJ/mol, barrier 375 kJ/mol  (loss of ethane)